Calculated reactions, lowest barriers found (gas phase, electronic energies; products apart; closed-shell steps only)

C/C=C(/CN)C(C)(N)N
- C/C=C(/CN)C(C)=N.N: barrier 54.5 ± 0.6 kcal/mol, energy change 8.7 ± 0.6 kcal/mol  (loss of ammonia)
- CCC1(C(C)(N)N)CN1: barrier 77.2 ± 0.6 kcal/mol, energy change 5.1 ± 0.6 kcal/mol


C=C=C=C(C)COC
- C=C=CC(=C)C.C=O: barrier 50.0 ± 0.3 kcal/mol, energy change -0.9 ± 0.3 kcal/mol  (loss of formaldehyde)
- CC#C/C(C)=C/OC: barrier 59.7 ± 0.3 kcal/mol, energy change -14.6 ± 0.3 kcal/mol  ([1,5] hydrogen shift)
- C=C(C#CC)COC: barrier 62.6 ± 0.3 kcal/mol, energy change -9.8 ± 0.3 kcal/mol  ([1,5] hydrogen shift)


CC(Br)(CCl)NN
- Br.C=C(CCl)NN: barrier 25.6 ± 0.5 kcal/mol, energy change 24.1 ± 0.5 kcal/mol  (loss of hydrogen bromide)
- CCC(Cl)(Br)NN: barrier 78.2 ± 0.5 kcal/mol, energy change 3.6 ± 0.5 kcal/mol


S=NP1OCCNC1S
- S=CNCCO/P=N/S: barrier 7.7 ± 2.1 kcal/mol, energy change -23.3 ± 2.1 kcal/mol


C=CC(F)(S)/C(=C/F)CS
- C=CC(=S)/C(=C/F)CS.F: barrier 43.1 ± 0.7 kcal/mol, energy change 3.9 ± 0.7 kcal/mol  (loss of hydrogen fluoride)
- C[C@H]1SC/C(=C\F)[C@@]1(F)S: barrier 51.4 ± 0.7 kcal/mol, energy change -21.0 ± 0.7 kcal/mol
- CC1[SH+]C/C(=C\F)C1(F)[S-]: barrier 51.9 ± 0.7 kcal/mol, energy change 23.6 ± 0.7 kcal/mol
- F/C=C1\CSCCC1(F)S: barrier 53.0 ± 2.1 kcal/mol, energy change -22.9 ± 0.7 kcal/mol
- C=C.F/C=C(\CS)C(F)=S: barrier 54.8 ± 2.1 kcal/mol, energy change 13.2 ± 0.7 kcal/mol  (loss of ethylene)
- C=C=C(S)/C(=C/F)CS.F: barrier 58.5 ± 0.7 kcal/mol, energy change 19.8 ± 0.7 kcal/mol  (loss of hydrogen fluoride)
- C=C[C@](F)(S)[C@]1(CF)CS1: barrier 60.8 ± 0.7 kcal/mol, energy change -4.4 ± 0.7 kcal/mol
- C=CC(F)(S)/C=C/F.C=S: barrier 87.3 ± 0.7 kcal/mol, energy change 28.4 ± 0.7 kcal/mol


C[C@H]1NCN(C)[Si@@H]1C
- C/N=C/NC(C)[SiH2]C: barrier 64.7 ± 0.6 kcal/mol, energy change 17.9 ± 0.6 kcal/mol
- C=C[SiH](C)N(C)CN: barrier 70.3 ± 0.6 kcal/mol, energy change 7.7 ± 0.6 kcal/mol
- C.CC1=[SiH]N(C)CN1: barrier 97.9 ± 0.6 kcal/mol, energy change 51.1 ± 0.6 kcal/mol  (loss of methane)


C=CC(OC(C)=N)N(C)C
- CC(=O)NC/C=C/N(C)C: barrier 27.1 ± 0.7 kcal/mol, energy change -17.5 ± 0.7 kcal/mol  ([3,3] sigmatropic shift)
- C=[C-]C(OC(C)=N)[NH+](C)C: barrier 70.8 ± 0.7 kcal/mol, energy change 67.7 ± 0.7 kcal/mol  ([1,3] hydrogen shift)
- C=C=N.C=CC(O)N(C)C: barrier 82.4 ± 0.7 kcal/mol, energy change 37.5 ± 0.7 kcal/mol
- CC(=N)O[C@H]1[C@H](C)CN1C: barrier 96.9 ± 0.7 kcal/mol, energy change -3.4 ± 0.7 kcal/mol


C=C(CC)C[C@H](Cl)[C@H](C)OC
- C=C(CC)C/C=C(\C)OC.Cl: barrier 59.1 ± 0.8 kcal/mol, energy change 15.8 ± 0.8 kcal/mol  (loss of hydrogen chloride)
- C=C.C=CC[C@H](Cl)[C@H](C)OC: barrier 119.0 ± 0.8 kcal/mol, energy change 28.1 ± 0.8 kcal/mol  (loss of ethylene)